Retro-[4+2] cycloaddition, calculated (gas phase, electronic energies; products apart; closed-shell steps only)

barrier, reaction energy in kcal/mol
- CC1=CON(C)C(C=O)O1 → C/N=C\C=O.CC(=O)C=O: 30.9 ± 2.1, -17.6 ± 0.7
- N[C@H]1N=CS[C@](Cl)(C=O)O1 → N/C=N/C=S.O=CC(=O)Cl: 11.2 ± 0.7, 6.8 ± 0.7
- BrC1=CNSCC1 → C=C(Br)C=N.C=S: 44.5 ± 0.5, 33.1 ± 0.5
- COC1=NOC(C)CN1C → C/N=C(/N=O)OC.C=CC: 67.7 ± 0.7, 52.4 ± 2.1
- CC#CC1N=CCCO1 → C=C/N=C/C#CC.C=O: 49.4 ± 0.6, 29.2 ± 0.6
- CC1C(F)=CSN=C1N → C/C=C(\F)C=S.N#CN: 48.1 ± 0.7, 26.8 ± 0.6